Substituent effects on [R]C(C)(N)O (loss of ammonia), calculated (electronic energies, gas phase; products apart; closed-shell steps only; lowest routes found; ±0.5 kcal/mol)

R = methoxycarbonyl: COC(=O)C(C)(N)O → C=C(O)C(=O)OC.N

barrier, reaction energy (kcal/mol)
R = isopropyl, 70.6, +17.7
R = isopropenyl, 71.0, +14.6
R = ethyl, 71.1, +18.0
R = tert-butyl, 72.3, +16.8
R = methoxycarbonyl, 73.8, +16.1
R = acetyl, 74.8, +15.8
R = fluoromethyl, 76.0, +22.2
R = difluoromethyl, 76.4, +23.0
R = aminomethyl, 76.8, +19.9
R = oxiranyl, 77.5, +19.9
R = trifluoromethyl, 78.5, +23.8
R = hydroxy, 84.9, +23.4